Computed reactant, transition state and product (gas phase, no zero-point energy; from a machine-learned potential, ±0.02 eV)

C#CC=[N+]=C=C(C)[O-] → C#C/C=N\C(C)=C=O ([1,2] shift of a group)

Start (Å)
C -3.0 2.4 0.4
C -1.9 2.1 0.0
C -0.6 1.7 -0.4
N 0.0 0.7 0.1
C 0.6 -0.1 0.7
C 0.7 -1.6 0.5
C 1.8 -2.0 -0.4
O -0.1 -2.3 1.0
H -4.0 2.7 0.7
H -0.1 2.3 -1.2
H 1.9 -1.5 -1.3
H 2.8 -1.8 0.2
H 1.8 -3.1 -0.6

Saddle point (Å), 1.55 eV above the start
C -2.6 2.0 0.7
C -1.6 1.8 -0.1
C -0.5 1.6 -1.0
N 0.3 0.6 -0.8
C 0.4 -0.2 0.2
C 0.1 -1.4 0.6
C 1.8 -1.6 -0.1
O -0.4 -2.4 1.2
H -3.4 2.1 1.3
H -0.4 2.2 -1.8
H 2.3 -0.8 -0.6
H 2.3 -1.9 0.8
H 1.5 -2.4 -0.7

Product (Å), -0.72 eV from the start
C -2.6 1.2 0.6
C -1.8 1.2 -0.2
C -0.7 1.1 -1.2
N 0.4 0.4 -1.1
C 0.6 -0.4 -0.1
C -0.2 -0.8 0.9
C 2.0 -1.1 -0.0
O -0.8 -1.3 1.8
H -3.4 1.2 1.4
H -0.8 1.7 -2.1
H 2.8 -0.3 0.0
H 2.2 -1.7 0.8
H 2.2 -1.6 -1.0

Bond lengths, start to saddle to product (Å; atoms in order): C6–C7 1.50, 1.77, 2.42; C5–C7 2.51, 2.01, 1.51